[R]C=CCCl with acetylium (addition): computed barriers for 5 substituents R (electronic energies, gas phase; relative to the pair in contact; lowest routes found; machine-learned potential, ±0.6 kcal/mol)

R = methoxymethyl: CC#[O+].COC/C=C/CCl → COCC(/C=C/Cl)C(C)=[OH+]

barrier, reaction energy (kcal/mol)
R = H, 8.6, -19.6
R = methoxymethyl, 12.8, -24.2
R = ethyl, 14.6, -20.3
R = chloro, 21.8, -6.7
R = trifluoromethyl, 22.8, -5.2